Isomers, calculated energies in kcal/mol (electronic energies, gas phase; best shapes found; from a machine-learned potential, ±0.5 kcal/mol)

| isomer | energy |
|---|---|
| CN1C=CC(F)C1 | 0.0 |
| C#CC(F)CNC | 33.1 |
| CNCC=C=CF | 36.1 |